Loss of propene, calculated reaction energy (gas phase, no zero-point energy; products apart; closed-shell steps only; ±3 kJ/mol)

reaction energy in kJ/mol
COC(C)(N)OC(C)C>>C=CC.COC(C)(N)O  68
CCCOCC(N)([SiH3])CC>>C=CC.CCC(N)([SiH3])CO  70
C=CCC(C)(C)CCl>>C=C(C)CCl.C=CC  101
C=C(N)N(/C=C\C)C(C)C>>C/C=C\N=C(\C)N.C=CC  25
C=CCC(C)(C)CCl>>C=CC.CC(C)=CCl  94
CC(C)N(C)C(=O)N(C)C>>C=CC.CNC(=O)N(C)C  75
CC(C)[C@@H](N=N)[C@@H](C)N>>C=CC.CC(N)/C=N/N  87
C=CCOC(C)OC#CO>>C=CC.CC(=O)OC#CO  -38